Loss of water, calculated (electronic energies, gas phase; products apart; closed-shell steps only; from a machine-learned potential, ±0.6 kcal/mol)

reaction energy, barrier in kcal/mol
COC(O)/C(CO)=C(\C)O → C=C(C(C)=O)C(O)OC.O: 2, 30
C[C@H](P)[C@@H](Cl)C(C)(C)O → CC(C)=C(Cl)C(C)P.O: 13, 70
C=C(CC)OC(O)CC=N → C=C(CC)O/C=C/C=N.O: 16, 72
CCC[C@](O)(F)[C@H](C)Cl → CC/C=C(/F)C(C)Cl.O: 25, 84
C=N[C@]1(C)C[C@@H]1C(O)(O)F → C=NC1(C)C/C1=C(/O)F.O: 45, 84
CC[C@H]1CO[C@@H](O)C=N1 → CCC1COC=C=N1.O: 58, 86